Loss of carbon monoxide: 10 computed examples (electronic energies, gas phase; products apart; closed-shell steps only)

(reaction energy, barrier; kcal/mol)
C=C(N=N)C(C)C=O | C/C=C(/C)N=N.[C-]#[O+] | -3.2 ± 0.6 | 51.1 ± 0.6
O=C(CCl)CCC(=O)C(=O)O | O=C(O)CCC(=O)CCl.[C-]#[O+] | 0.8 ± 0.8 | 61.6 ± 0.8
O=CC(=O)CCC(=O)Cl | O=C(Cl)CC[C]O.[C-]#[O+] | 52.6 ± 0.6 | 63.4 ± 0.6
C#CC(OC=O)OCC | C#CC(O)OCC.[C-]#[O+] | 7.6 ± 0.4 | 67.3 ± 0.4
C=C1NCCC1(C)C=O | C=C1NCCC1C.[C-]#[O+] | 2.4 ± 0.6 | 79.0 ± 0.6
COC(=O)CCC(=O)Br | COC(=O)CCBr.[C-]#[O+] | 11.6 ± 0.6 | 84.2 ± 0.7
O=C(F)C1(Br)CO1 | FC1(Br)CO1.[C-]#[O+] | 11.6 ± 0.5 | 88.8 ± 0.5
O=C(Cl)CCC(=O)Oc1ccccc1 | O=C(CCCl)Oc1ccccc1.[C-]#[O+] | 13.0 ± 1.0 | 89.1 ± 1.0
O=C(CCC(=O)C1CC1)OC(F)(F)F | O=C(CCOC(F)(F)F)C1CC1.[C-]#[O+] | 17.8 ± 1.0 | 94.7 ± 1.0
COCC(=O)CCC(=O)C#N | COCC(=O)CCC#N.[C-]#[O+] | -1.9 ± 0.8 | 112.9 ± 0.8